Calculated barriers (electronic energies, gas phase; relative to separate molecules; closed-shell steps only)

**COC(=O)C=N.CS**
* COC(=O)C(N)SC, Ea = 130 ± 9 kJ/mol  (addition)
* COC(O)(C=N)SC, Ea = 155 ± 2 kJ/mol  (addition)
* CO/C(O)=C/NSC, Ea = 175 ± 2 kJ/mol  (addition)
* COC(=O)CNSC, Ea = 241 ± 9 kJ/mol  (addition)
* CO/C(O)=C/NCS, Ea = 266 ± 2 kJ/mol  (addition)

* * *

**CCCC(C=O)CF**
* C=C(C=O)CCC.F, Ea = 240 ± 2 kJ/mol  (loss of hydrogen fluoride)
* C=CC.O/C=C/CF, Ea = 254 ± 2 kJ/mol  (loss of propene)
* CCC/C(=C/O)CF, Ea = 298 ± 2 kJ/mol  ([1,3] hydrogen shift)
* CCC/C(=C\O)CF, Ea = 306 ± 2 kJ/mol  ([1,3] hydrogen shift)
* C=O.CCC/C=C/F, Ea = 323 ± 2 kJ/mol  (loss of formaldehyde)
* O[C@H]1CCC[C@@H]1CF, Ea = 324 ± 2 kJ/mol
* C=O.CC/C=C/CF, Ea = 324 ± 3 kJ/mol  (loss of formaldehyde)
* CCCCC(F)C=O, Ea = 377 ± 2 kJ/mol

* * *

**CP(C)C=N.F**
* CP(C)C(N)F, Ea = 114 ± 2 kJ/mol  (addition)
* C=N.CP(C)F, Ea = 276 ± 2 kJ/mol
* C.CP(F)C=N, Ea = 283 ± 2 kJ/mol

* * *

**CNC1(C)CPN1C**
* C=C(C)NC.CN=P, Ea = 167 ± 2 kJ/mol  (retro-[2+2] cycloaddition)
* C/N=C(\C)CPNC, Ea = 230 ± 2 kJ/mol
* C/N=P\C[C-](C)[NH2+]C, Ea = 379 ± 9 kJ/mol